Calculated reactions, lowest barriers found (gas phase, no zero-point energy; reactants and products apart; closed-shell steps only; from a machine-learned potential)

reaction, reaction energy, barrier (kcal/mol)
C=CN(CS)C(C)=O>>C=C/N=C(\C)O.C=S,34.7 ± 0.6,37.8 ± 0.6
C=CN(CS)C(C)=O>>C=CNC(C)=O.C=S,22.2 ± 0.6,51.6 ± 0.6
C=CN(CS)C(C)=O>>C=CN=C.CC(=O)S,28.9 ± 0.6,63.6 ± 0.6
C=CN(CS)C(C)=O>>C=CN(CS)C(=C)O,27.5 ± 0.6,71.2 ± 0.6
C=CN(CS)C(C)=O>>C#C.C/C(O)=N\CS,49.8 ± 0.6,74.0 ± 0.6
CC(=S)SN=O.CCC1(N)[BH2-][NH2+]1>>CCC(N)(N)BONSC(C)=S,-43.9 ± 0.8,31.9 ± 0.9
O=C1SCC2CC=C12>>C=CC1=CCSC1=O,-25.0 ± 0.6,25.3 ± 0.6
O=C1SCC2CC=C12>>O=C=C1C=CC1CS,22.7 ± 0.6,59.5 ± 0.6
O=C1SCC2CC=C12>>C=C1CC=C1C(=O)S,7.8 ± 0.6,72.4 ± 2.1
O=C1SCC2CC=C12>>OC1=C2C=CC2CS1,22.1 ± 0.6,91.7 ± 0.6
C=C(F)/C(C)=N\C>>C=N/C(C)=C(\C)F,-1.2 ± 0.5,37.1 ± 0.5
C=C(C)/C(P)=C/NC>>C/[NH+]=C/C([PH-])=C(C)C,24.7 ± 2.1,42.8 ± 0.6
C=C(C)/C(P)=C/NC>>C[NH2+][CH-]C1=C(C)CP1,53.3 ± 0.6,72.8 ± 0.7
C=C(C)/C(P)=C/NC>>CC(C)=C(P)C1CN1,13.8 ± 0.6,80.0 ± 0.6
CCN(C)C1(CC)CN1>>[CH2-]/[NH+]=C(\CC)N(C)CC,23.8 ± 0.6,48.9 ± 0.7
CCN(C)C1(CC)CN1>>CCC1=NC1.CCNC,23.9 ± 0.6,52.5 ± 0.7
CCN(C)C1(CC)CN1>>CC/C(=C/N)N(C)CC,-14.9 ± 0.6,66.6 ± 0.6
CCN(C)C1(CC)CN1>>CCN(C)C1(CC)[CH-][NH2+]1,51.9 ± 0.6,67.3 ± 0.6
CCN(C)C1(CC)CN1>>CC/C(=N\C)N(C)CC,-18.4 ± 0.6,69.4 ± 0.6
C/C(=N/O)[C@@H]1C[C@@H]1C>>CCC/C=C(\C)N=O,5.8 ± 0.6,54.4 ± 0.6
C/C(=N/O)[C@@H]1C[C@@H]1C>>C/C(=C\C(C)C)N=O,4.7 ± 0.6,55.2 ± 0.6
C/C(=N/O)[C@@H]1C[C@@H]1C>>C=CC/C=C(\C)NO,10.2 ± 0.6,63.0 ± 0.6
C/C(=N/O)[C@@H]1C[C@@H]1C>>C[C@H](N=O)[C@@H]1C[C@@H]1C,18.3 ± 0.6,88.7 ± 0.6
C=C1C/C1=C(\CC)N=O>>C=C1C(=C)[N+]([O-])=C1CC,-28.4 ± 0.6,33.0 ± 0.7
C=C1C/C1=C(\CC)N=O>>C/C=C(\N=O)C1=C(C)C1,-1.1 ± 0.6,67.9 ± 2.1
N1O[C@@H]2S[C@H]12.O=C1CN=C1Br>>O=C(C/N=[C-]/Br)[NH+]1OC2SC21,37.9 ± 0.8,43.4 ± 0.8
CC(=O)/C=C(/C)OC(C)S>>CC(=O)CC(C)=O.CC=S,4.0 ± 0.7,31.1 ± 0.7
C/N=N/[C@@]1(C#N)[C@H](Cl)[C@@H]1N>>CN1N=C(C#N)[C@H](Cl)[C@@H]1N,-30.0 ± 0.7,23.7 ± 0.7
C/N=N/[C@@]1(C#N)[C@H](Cl)[C@@H]1N>>CN/N=C(C#N)\C(N)=C\Cl,-17.1 ± 0.7,42.9 ± 0.7
C/N=N/[C@@]1(C#N)[C@H](Cl)[C@@H]1N>>CN1N=C(C#N)[C@@H](N)[C@H]1Cl,-30.2 ± 0.7,45.8 ± 2.1
C/N=N/[C@@]1(C#N)[C@H](Cl)[C@@H]1N>>CN/N=C(\C#N)C(Cl)C=N,-13.9 ± 0.7,50.0 ± 0.7
C[C@@]12C=CC[C@H]1OCNC=N2>>C.C1=CC2OCNC=NC2=C1,15.2 ± 0.8,69.3 ± 0.8
C[C@@]12C=CC[C@H]1OCNC=N2>>C.C1=CC2=NC=NCOC2C1,13.8 ± 0.8,75.5 ± 0.8
C[C@@]12C=CC[C@H]1OCNC=N2>>CC1=N\C=N/COCC/C=C\1,18.3 ± 0.8,90.7 ± 0.8
C[C@@]12C=CC[C@H]1OCNC=N2>>CC1(/N=C\NCO)C=CC=C1,13.5 ± 0.8,96.8 ± 0.8